Calculated start, saddle point and product (gas phase, electronic energies; from a machine-learned potential, ±2 kJ/mol)

OC1=NSCN1 → O=C1NCSN1 ([1,3] hydrogen shift)

Reactant (Å):
O -0.702 -2.014 -0.090
C -0.362 -0.772 0.278
N -0.258 -0.391 1.491
S 0.139 1.278 1.481
C 0.588 1.260 -0.290
N -0.164 0.107 -0.763
H -0.868 -2.505 0.722
H 1.665 1.131 -0.421
H 0.259 2.180 -0.765
H 0.117 -0.308 -1.636

Transition state (Å), 176 kJ/mol above it:
O -1.137 -1.951 -0.050
C -0.522 -0.836 0.057
N 0.010 -0.737 1.258
S 0.511 0.890 1.550
C 0.614 1.137 -0.260
N -0.403 0.222 -0.775
H -0.696 -1.846 1.234
H 0.383 2.172 -0.494
H 1.610 0.873 -0.622
H -0.504 0.080 -1.765

Product (Å), at -35 kJ/mol:
O -1.248 -1.927 -0.415
C -0.621 -0.956 -0.067
N 0.051 -0.838 1.151
S 0.428 0.815 1.512
C 0.593 1.071 -0.268
N -0.426 0.194 -0.800
H -0.368 -1.366 1.901
H 0.392 2.114 -0.491
H 1.599 0.796 -0.595
H -0.536 0.100 -1.795

Changing bonds at start, saddle and product (Å; atoms numbered as listed): O1–H7 0.96, 1.36, 2.54; N3–H7 2.33, 1.31, 1.01


C=CSC1(F)CC1 → C=C(F)CCC=S

Reactant (Å):
C -0.050 -1.219 -2.634
C -0.528 -0.836 -1.451
S -0.516 0.841 -0.931
C -0.492 0.629 0.817
F -1.716 0.324 1.362
C 0.372 1.519 1.640
C 0.678 0.037 1.524
H -0.140 -2.247 -2.952
H 0.422 -0.519 -3.309
H -1.005 -1.534 -0.774
H -0.060 1.856 2.569
H 1.010 2.221 1.128
H 0.445 -0.574 2.382
H 1.523 -0.273 0.930

Transition state (Å), 226 kJ/mol above it:
C -0.170 0.229 -1.841
C 0.483 -0.967 -1.620
S 1.633 -0.949 -0.336
C 0.189 -0.427 0.830
F -0.619 -1.534 0.976
C 0.438 0.204 2.077
C -0.575 0.658 0.184
H -1.078 0.239 -2.434
H 0.409 1.140 -1.851
H 0.028 -1.911 -1.886
H 0.014 -0.203 2.982
H 1.118 1.038 2.122
H -1.645 0.627 0.350
H -0.117 1.635 0.182

Product (Å), at -55 kJ/mol:
C -0.273 -0.102 -1.354
C 0.985 -0.908 -1.480
S 2.377 -0.669 -0.701
C -0.634 0.138 1.111
F -1.847 -0.467 1.084
C 0.115 0.036 2.198
C -0.343 0.849 -0.163
H -1.121 -0.791 -1.340
H -0.374 0.461 -2.288
H 0.923 -1.717 -2.205
H -0.233 -0.514 3.058
H 1.086 0.499 2.214
H -1.142 1.572 -0.340
H 0.594 1.392 -0.060

Bond lengths, start to saddle to product (Å; atoms in order): S3–C4 1.76, 1.93, 3.61; C6–C7 1.52, 2.19, 2.54; C1–C7 4.40, 2.11, 1.53


C[C@H]1NCC[C@]1(C)O → CC1=C(C)NCC1.O (loss of water)

Reactant (Å):
C 1.797 0.548 1.014
C 0.340 0.718 0.626
N 0.232 1.618 -0.536
C -0.956 1.222 -1.287
C -0.815 -0.287 -1.261
C -0.418 -0.566 0.192
C 0.337 -1.869 0.360
O -1.593 -0.586 1.016
H 1.910 -0.118 1.869
H 2.216 1.517 1.285
H 2.374 0.161 0.177
H -0.216 1.099 1.488
H 0.198 2.585 -0.245
H -0.932 1.643 -2.290
H -1.894 1.515 -0.801
H -0.010 -0.590 -1.932
H -1.724 -0.824 -1.534
H -0.279 -2.698 0.001
H 0.571 -2.048 1.408
H 1.262 -1.870 -0.213
H -2.107 -1.360 0.770

Transition state (Å), 283 kJ/mol above it:
C 1.815 0.640 1.103
C 0.509 0.577 0.358
N 0.295 1.611 -0.650
C -0.909 1.185 -1.383
C -0.746 -0.331 -1.424
C -0.041 -0.627 -0.144
C 0.344 -1.991 0.278
O -1.622 -0.259 1.243
H 1.877 -0.150 1.849
H 1.910 1.593 1.622
H 2.655 0.547 0.414
H -0.461 0.523 1.159
H 0.147 2.509 -0.209
H -0.936 1.637 -2.372
H -1.826 1.423 -0.839
H -0.044 -0.611 -2.222
H -1.670 -0.885 -1.558
H -0.448 -2.705 0.073
H 0.587 -2.020 1.336
H 1.234 -2.284 -0.289
H -2.376 -0.570 1.761

Product (Å), at 8 kJ/mol:
C 1.625 0.716 1.242
C 0.726 0.412 0.096
N 0.359 1.477 -0.750
C -0.765 0.989 -1.569
C -0.553 -0.529 -1.594
C 0.229 -0.766 -0.322
C 0.527 -2.135 0.188
O -1.957 0.895 1.610
H 1.891 -0.184 1.790
H 1.141 1.409 1.934
H 2.540 1.190 0.885
H -1.311 0.306 1.199
H 0.145 2.327 -0.245
H -0.750 1.442 -2.556
H -1.717 1.221 -1.085
H 0.041 -0.836 -2.461
H -1.495 -1.076 -1.634
H -0.392 -2.687 0.393
H 1.116 -2.110 1.102
H 1.085 -2.714 -0.553
H -2.190 0.466 2.435

Bond lengths, start to saddle to product (Å; atoms in order): C2–H12 1.09, 1.26, 2.32; C6–O8 1.44, 2.13, 3.36; O8–H12 2.23, 1.40, 0.97